Retro-[3+2] cycloaddition: 5 computed examples (electronic energies, gas phase; products apart; machine-learned potential)

(barrier, reaction energy; kJ/mol)
CCN1CNOC1SC | C=[NH+][O-].CC/N=C/SC | 158 ± 3 | 98 ± 3
CSC1CN(C)NO1 | C=[N+](C)[NH-].CSC=O | 90 ± 2 | 10 ± 2
CC1ON(C)PS1 | CC=O.CN=[PH]=S | 106 ± 2 | -35 ± 2
CC1(C)NOOC1(C)SCl | CC(=O)SCl.CC(C)=[NH+][O-] | 72 ± 9 | -161 ± 3
C/C(N)=C1/NNC(C)(N)O1 | CC(=N)N.CC(=[NH2+])C(=N)[O-] | 145 ± 3 | -19 ± 3